Isomers by computed energy, kcal/mol (gas phase, electronic energies; best shapes found; ±0.8 kcal/mol)

isomer,energy
O=C(CCl)CCC(=O)C(=O)O,0.0
O=C(CCl)C/C=C(\O)C(=O)O,4.8
O=C(O)C1(O)CC=C(CCl)O1,5.5
O=C(O)C(=O)CC/C(O)=C\Cl,14.6
O=C(CCl)CCC1(O)OC1=O,28.8

isomer,energy
C[C@@H]1NCN([C@H](C)F)[C@@H]1N,0.0
C=C[C@@H](N)N(CN)[C@H](C)F,12.9
C[C@@H]1N[C@H]1N(CN)[C@H](C)F,22.4